Calculated reaction energies (gas phase, electronic energies; reactants and products apart; closed-shell steps only; from a machine-learned potential, ±2 kJ/mol)

CC(C)(C)SC(F)=S
  C=C(C)C.FC(=S)S   energy change 104 kJ/mol
  CC(C)(C)F.S=C=S   energy change -40 kJ/mol
  CC1(C)CC(=S)S1.F   energy change 19 kJ/mol  (loss of hydrogen fluoride)
  CC1(C)CC(F)(S)S1   energy change 17 kJ/mol
CCC(O)OCO
  C=O.CCC=O.O   energy change 114 kJ/mol
  CCC=O.OCO   energy change 55 kJ/mol
  C=O.CCC(O)O   energy change 71 kJ/mol  (loss of formaldehyde)
  CCC(=O)OCO.[H][H]   energy change 37 kJ/mol  (loss of hydrogen)
  CC.O=COCO   energy change 7 kJ/mol  (loss of ethane)
N#CN.c1cc[nH]c1
  N=C=NC1CC=CN1   energy change 34 kJ/mol  (addition)
  N=C=NC1C=CNC1   energy change 45 kJ/mol  (addition)
  N=C(N)C1C=CN=C1   energy change -3 kJ/mol  (addition)
  N#CNc1cc[nH]c1.[H][H]   energy change 78 kJ/mol
CC1(CCON)CN1
  C/N=C(\C)CCON   energy change -46 kJ/mol
  C=C(CN)CCON   energy change -33 kJ/mol
  C.NOCCC1=NC1   energy change 107 kJ/mol  (loss of methane)